Calculated barriers (gas phase, no zero-point energy; relative to separate molecules; closed-shell steps only; machine-learned potential)

reaction, barrier (kcal/mol)
CC(=O)OP.OCOCSS>>CC(O)(OP)OCOCSS  42.8 ± 0.8
CC(=O)OP.OCOCSS>>CC(=O)C(OCO)SS.OP  75.5 ± 0.8
CC(=O)OP.OCOCSS>>CC=O.OCOCSSOP  84.3 ± 2.2
C/C=C/[C@](O)(Br)[C@H](Br)CC>>Br.C/C=C/C(=O)C(Br)CC  27.0 ± 0.7
C/C=C/[C@](O)(Br)[C@H](Br)CC>>Br.C=C/C=C(\O)C(Br)CC  38.1 ± 0.7
C/C=C/[C@](O)(Br)[C@H](Br)CC>>CC[C@@H](Br)/C(O)=C\[C@@H](C)Br  38.3 ± 0.7
C/C=C/[C@](O)(Br)[C@H](Br)CC>>Br.C=C/C=C(/O)C(Br)CC  44.6 ± 0.7
C/C=C/[C@](O)(Br)[C@H](Br)CC>>Br.C/C=C/C(O)(Br)/C=C/C  63.0 ± 0.7
C/C=C/[C@](O)(Br)[C@H](Br)CC>>CC[C@@H](Br)[C@]1(Br)O[C@H]1CC  66.9 ± 0.7
C/N=C(/C)CS.C=C(Cl)C(N)F>>C=N[C@](C)(CS)C[C@H](Cl)[C@@H](N)F  37.2 ± 0.8
C/N=C(/C)CS.C=C(Cl)C(N)F>>C=N[C@](C)(CS)[C@](C)(Cl)[C@@H](N)F  38.9 ± 0.8
C/N=C(/C)CS.C=C(Cl)C(N)F>>C=N[C@](C)(CS)[C@@](C)(Cl)[C@@H](N)F  40.3 ± 0.8
C/N=C(/C)CS.C=C(Cl)C(N)F>>C/N=C(/C)CS[C@](C)(Cl)[C@@H](N)F  47.4 ± 0.9
C/N=C(/C)CS.C=C(Cl)C(N)F>>C/N=C(/C)CSC[C@H](Cl)[C@H](N)F  52.7 ± 0.9
CNC(C)(C)OC1(C)CC1=O>>CNC(C)(C)OC1(C)C=C1O  75.7 ± 0.8
CNC(C)(C)OC1(C)CC1=O>>C.C/N=C(\C)OC1(C)CC1=O  89.4 ± 2.1